Easiest reactions found, calculated (gas phase, electronic energies; reactants and products apart; closed-shell steps only; from a machine-learned potential)

From CP(F)N1CN1
* C[PH]1(F)N2CN21, ΔE 64 ± 2 kJ/mol   activation energy 187 ± 2 kJ/mol
* CN1CNP1F, ΔE -147 ± 2 kJ/mol   activation energy 281 ± 3 kJ/mol
* C=PN1CN1.F, ΔE 189 ± 2 kJ/mol   activation energy 289 ± 2 kJ/mol  (loss of hydrogen fluoride)

From C=C=C=C(F)C(=O)CC
* C=CC1=C(F)C(=O)C1C, ΔE -92 ± 3 kJ/mol   activation energy 251 ± 9 kJ/mol
* C=C=C=C(F)/C(O)=C\C, ΔE 44 ± 3 kJ/mol   activation energy 292 ± 3 kJ/mol  ([1,3] hydrogen shift)
* C=C.C=C=CC(F)=C=O, ΔE 154 ± 3 kJ/mol   activation energy 295 ± 3 kJ/mol  (loss of ethylene)

From CS/[N+](C)=P(=C\[O-])/SN
* C/[NH+]=P(=C\[O-])/SN.C=S, ΔE 69 ± 3 kJ/mol   activation energy 243 ± 3 kJ/mol
* CS/P(=C/[O-])=[N+](\C)SN, ΔE -36 ± 3 kJ/mol   activation energy 254 ± 3 kJ/mol

From CC(Cl)C1(C)[BH2-][S+]1N=O
* C[C@@H](Cl)[C@@]1(C)BS1.N=O, ΔE 34 ± 3 kJ/mol   activation energy 81 ± 3 kJ/mol
* C=C([BH2-]/[S+]=N/O)C(C)Cl, ΔE 74 ± 3 kJ/mol   activation energy 196 ± 3 kJ/mol
* C=CC1(C)[BH2-][S+]1N=O.Cl, ΔE 83 ± 3 kJ/mol   activation energy 231 ± 3 kJ/mol  (loss of hydrogen chloride)

From CC[C@@H](O)C#C[C@@H](C)OPO
* CC[C@@H](O)C1=C[C@@H]1C.O=PO, ΔE 28 ± 3 kJ/mol   activation energy 224 ± 3 kJ/mol
* CC[C@H]1O/C1=C/[C@@H](C)OPO, ΔE 10 ± 3 kJ/mol   activation energy 339 ± 3 kJ/mol
* C#CC(C)OPO.CCC=O, ΔE 64 ± 3 kJ/mol   activation energy 343 ± 3 kJ/mol
* CC.CC(C#CC=O)OPO, ΔE 70 ± 3 kJ/mol   activation energy 401 ± 3 kJ/mol  (loss of ethane)

From C1=NSCN1.[SiH3]CC(=S)Cl
* [SiH3]/C=C(\Cl)SC1NCSN1, ΔE -6 ± 3 kJ/mol   activation energy 76 ± 3 kJ/mol  (addition)
* Cl.[SiH3]CC(=S)N1C=NSC1, ΔE -66 ± 3 kJ/mol   activation energy 79 ± 3 kJ/mol
* Cl.[SiH3]CC=S.c1ncsn1, ΔE -25 ± 3 kJ/mol   activation energy 115 ± 3 kJ/mol  (loss of hydrogen chloride)
* [SiH3]CC(S)(Cl)N1C=NSC1, ΔE -51 ± 3 kJ/mol   activation energy 116 ± 3 kJ/mol  (addition)
* [SiH3]CC(S)(Cl)N1C=NCS1, ΔE -27 ± 3 kJ/mol   activation energy 125 ± 3 kJ/mol  (addition)
* [SiH3]CC(Cl)SN1C=NCS1, ΔE -18 ± 3 kJ/mol   activation energy 166 ± 3 kJ/mol  (addition)
* [SiH3]C[C@@](S)(Cl)[C@H]1NC=NS1, ΔE -91 ± 3 kJ/mol   activation energy 218 ± 3 kJ/mol  (addition)